Calculated relative energies of isomers, kcal/mol (gas phase, electronic energies; best shapes found; machine-learned potential, ±0.6 kcal/mol)

| isomer | energy |
|---|---|
| CN1SNC2(C)CCN12 | 0.0 |
| C/N=N\CC/C(C)=N/S | 3.6 |
| C=NN1CCC1(C)NS | 4.9 |
| C=C(CC/N=N\C)NS | 10.0 |
| [CH-]=N[NH+]1CCC1(C)NS | 53.1 |